Isomers, calculated energies in kcal/mol (electronic energies, gas phase; best shapes found; from a machine-learned potential, ±0.5 kcal/mol)

C=C(F)/C(C)=N/C < C=C(F)/C(C)=N\C < CC1=C(F)CN1C < C/C(F)=C1/CN1C < C=C1[C-](F)C[NH+]1C
0.0, 1.2, 18.8, 27.4, 68.9

Cc1c[nH]cn1 < CC1=NC=NC1 < CC1=NCN=C1 < [CH]/N=C(/C)C=N
0.0, 13.9, 14.3, 62.9